Easiest reactions found, calculated (gas phase, electronic energies; reactants and products apart)

O=C=NB1CCN1F
- O=C=NB(F)N1CC1: activation energy 52 ± 1 kcal/mol   energy change -75 ± 1 kcal/mol
- O=C=NB1CN1CF: activation energy 64 ± 1 kcal/mol   energy change -20 ± 1 kcal/mol
- O=C=NBC/C=N/F: activation energy 65 ± 1 kcal/mol   energy change 15 ± 1 kcal/mol


CCN1[C]C=N1
- C#N.[C-]#[N+]CC: activation energy 10 ± 2 kcal/mol   energy change -76 ± 1 kcal/mol  (retro-[2+2] cycloaddition)
- C[C@H]1[C@@H]2C=NN12: activation energy 30 ± 1 kcal/mol   energy change -43 ± 1 kcal/mol


CC(O)CNBr.PC1=CCO1
- C[C@H](CNBr)O[C@]1(P)CCO1: activation energy 44 ± 1 kcal/mol   energy change -20 ± 1 kcal/mol  (addition)
- C[C@H](O)CN(Br)[C@]1(P)CCO1: activation energy 47 ± 1 kcal/mol   energy change -24 ± 1 kcal/mol  (addition)


C=N/C=C(/C)N
- C/N=C\C(C)=N: activation energy 38 ± 1 kcal/mol   energy change 7 ± 1 kcal/mol  ([1,5] hydrogen shift)
- CC1(N)C=NC1: activation energy 55 ± 1 kcal/mol   energy change 14 ± 1 kcal/mol  (ring closure (ring of 4))
- CC1C=NCN1: activation energy 79 ± 1 kcal/mol   energy change -5 ± 1 kcal/mol
- C=C(N)/C=N/C: activation energy 86 ± 1 kcal/mol   energy change 0 ± 1 kcal/mol  ([1,5] hydrogen shift)


O=C1CC(=O)N=C=N1
- C=C=O.N#CN=C=O: activation energy 13 ± 1 kcal/mol   energy change 2 ± 1 kcal/mol  (retro-[4+2] cycloaddition)
- N#C/N=C1\CO1.[C-]#[O+]: activation energy 39 ± 1 kcal/mol   energy change 22 ± 1 kcal/mol  (loss of carbon monoxide)
- O=C=NC1=NC(=O)C1: activation energy 45 ± 1 kcal/mol   energy change -18 ± 1 kcal/mol  ([1,3] shift of a group)


C/C=N/P(F)CCC
- C=CC.CC/N=P\F: activation energy 43 ± 1 kcal/mol   energy change 24 ± 1 kcal/mol  (loss of propene)
- C/C=N/P=C\CC.F: activation energy 64 ± 1 kcal/mol   energy change 42 ± 1 kcal/mol  (loss of hydrogen fluoride)
- C/C=N/P=C/CC.F: activation energy 65 ± 1 kcal/mol   energy change 43 ± 1 kcal/mol  (loss of hydrogen fluoride)
- C=CNP(F)CCC: activation energy 71 ± 1 kcal/mol   energy change 1 ± 1 kcal/mol  ([1,3] hydrogen shift)
- C[C@H]1CP(F)N[C@@H]1C: activation energy 83 ± 1 kcal/mol   energy change -20 ± 1 kcal/mol


C=NC(C)C(=C)N
- C[C@H]1N2CC[C@]12N: activation energy 47 ± 1 kcal/mol   energy change 17 ± 1 kcal/mol
- C#N.C/C=C(\C)N: activation energy 48 ± 1 kcal/mol   energy change 4 ± 1 kcal/mol  (loss of hydrogen cyanide)
- C/C=N/C.C=C=N: activation energy 67 ± 1 kcal/mol   energy change 28 ± 1 kcal/mol
- C#CN.C/C=N/C: activation energy 76 ± 1 kcal/mol   energy change 42 ± 1 kcal/mol


CC#CC(C=O)OCCO
- CC=C=CC=O.O=CCO: activation energy 46 ± 1 kcal/mol   energy change -1 ± 1 kcal/mol
- CC1=C=C(OCCO)CO1: activation energy 58 ± 1 kcal/mol   energy change 13 ± 1 kcal/mol
- Cc1cc(OCCO)co1: activation energy 58 ± 1 kcal/mol   energy change -35 ± 1 kcal/mol
- C=CO.CC#CC(O)C=O: activation energy 71 ± 1 kcal/mol   energy change 10 ± 1 kcal/mol
- CC#C/C(=C\O)OCCO: activation energy 73 ± 1 kcal/mol   energy change 1 ± 1 kcal/mol  ([1,3] hydrogen shift)
- C=COC(C#CC)C=O.O: activation energy 73 ± 1 kcal/mol   energy change 10 ± 1 kcal/mol  (loss of water)
- C=O.CC#CC(C=O)OC: activation energy 98 ± 1 kcal/mol   energy change 22 ± 1 kcal/mol  (loss of formaldehyde)


N#CCC1(N)NO1
- N#CC/C(N)=[NH+]/[O-]: activation energy 35 ± 1 kcal/mol   energy change -7 ± 1 kcal/mol  (ring opening)
- N#CCC(=[NH2+])O[NH-]: activation energy 41 ± 1 kcal/mol   energy change 21 ± 1 kcal/mol  (ring opening)
- N#C/C=C(\N)NO: activation energy 44 ± 1 kcal/mol   energy change -10 ± 1 kcal/mol
- N#CCNC(N)=O: activation energy 45 ± 2 kcal/mol   energy change -65 ± 1 kcal/mol
- N#CC/C(N)=N\O: activation energy 51 ± 1 kcal/mol   energy change -18 ± 1 kcal/mol
- C=C=NNC(N)=O: activation energy 58 ± 1 kcal/mol   energy change -18 ± 1 kcal/mol


CN(CCl)N=S.N#CN=C1C=C1
- CN(CCl)N1SN=C=NC12C=C2: activation energy 21 ± 1 kcal/mol   energy change 11 ± 1 kcal/mol  ([4+2] cycloaddition)


C=CON(C)S.OC1(CS)CN1
- CC=O.CN=S.OC1(CS)CN1: activation energy 32 ± 1 kcal/mol   energy change -15 ± 2 kcal/mol  (loss of acetaldehyde)
- C[C@H](ON(C)S)SC[C@]1(O)CN1: activation energy 35 ± 1 kcal/mol   energy change -25 ± 1 kcal/mol  (addition)
- CN(S)OCCN1CC1(O)CS: activation energy 81 ± 1 kcal/mol   energy change -14 ± 1 kcal/mol  (addition)
- CN(S)OCC[C@H]1N[C@]1(O)CS: activation energy 97 ± 1 kcal/mol   energy change -26 ± 1 kcal/mol  (addition)


CN[C@H]1C(=O)[C@@H]1CO
- C/[NH+]=C/C([O-])=C\CO: activation energy 8 ± 1 kcal/mol   energy change -9 ± 1 kcal/mol  (ring opening)
- CN[C]C(C=O)CO: activation energy 50 ± 1 kcal/mol   energy change 6 ± 1 kcal/mol
- CN[C@@H]1[C@H]2CO[C@]21O: activation energy 55 ± 1 kcal/mol   energy change 6 ± 1 kcal/mol
- CNC(=O)/C=C/CO: activation energy 56 ± 1 kcal/mol   energy change -46 ± 1 kcal/mol
- C=N.OCC1C=C1O: activation energy 72 ± 1 kcal/mol   energy change 36 ± 1 kcal/mol